Computed reactions, easiest found (gas phase, no zero-point energy; reactants and products apart; closed-shell steps only)

{
  "reactant": "CS(=O)CO.S",
  "reactions_kcal_mol": [
    {
      "product": "CO.CS(=O)S",
      "barrier": 69.6,
      "reaction_energy": 1.2,
      "error": 2.2
    }
  ]
}

{
  "reactant": "O=C(O)CCO.S",
  "reactions_kcal_mol": [
    {
      "product": "OCCC(O)(O)S",
      "barrier": 43.0,
      "reaction_energy": 6.9,
      "error": 0.5,
      "type": "addition"
    },
    {
      "product": "O.O=C(S)CCO",
      "barrier": 47.2,
      "reaction_energy": 7.1,
      "error": 0.5
    }
  ]
}